Computed reactions, easiest found (gas phase, no zero-point energy; reactants and products apart; ±0.8 kcal/mol)

N#CCCS.NCON(O)O

| product | barrier (kcal/mol) | reaction energy (kcal/mol) |
|---|---|---|
| N=C(CCS)OCN.O=NO | 32.2 | -39.3 |